Easiest reactions found, calculated (gas phase, electronic energies; products apart; machine-learned potential)

CC(=S)C(=S)CON
  C=C(S)C(C)=S.N=O   barrier 35 ± 1 kcal/mol, ΔE = 22 ± 1 kcal/mol
  C/C(S)=C1\SC1ON   barrier 43 ± 2 kcal/mol, ΔE = 5 ± 1 kcal/mol
  CC1=C(S)CONS1   barrier 46 ± 1 kcal/mol, ΔE = -8 ± 1 kcal/mol
  CC(=S)C(=S)C=O.N   barrier 47 ± 1 kcal/mol, ΔE = -31 ± 1 kcal/mol  (loss of ammonia)
  CC(=S)C1CONS1   barrier 49 ± 1 kcal/mol, ΔE = -5 ± 1 kcal/mol